N#C/C=C/CCO with 6 partners: lowest calculated barriers found (gas phase, no zero-point energy; relative to separate molecules; from a machine-learned potential, ±3 kJ/mol)

| partner | products | barrier (kJ/mol) | reaction energy (kJ/mol) |
|---|---|---|---|
| formonitrile oxide | N#C/C=C/CCO/C=N\O | 116 | -113 |
| methanethiol | CSC(C#N)CCCO | 195 | -85 |
| cyclopentadiene | OCC/C=C/C1=N[C@@H]2C=C[C@H]1C2 | 112 | -23 |
| hydrogen cyanide | OCCC1C=C=NC=N1 | 184 | 128 |
| 1,3-butadiene | N#C[C@@H]1CC=CC[C@H]1CCO | 85 | -176 |
| 2-methoxybutadiene | COC1=CC[C@@H](C#N)[C@H](CCO)C1 | 94 | -178 |